Computed activation energies (electronic energies, gas phase; from a machine-learned potential, ±0.5 kcal/mol)

CC#CNC(=S)NCC(=O)O
  CC#C/N=C(/S)NCC(=O)O   activation energy 35.5 kcal/mol  ([1,3] hydrogen shift)
  CC#CNC1(S)NCC(=O)O1   activation energy 36.3 kcal/mol
  CC#CN/C(S)=N\CC(=O)O   activation energy 44.6 kcal/mol  ([1,3] hydrogen shift)
  CC=C=[NH+]/C([S-])=N/CC(=O)O   activation energy 46.2 kcal/mol  ([1,5] hydrogen shift)
  CC#C/N=C(\[S-])[NH2+]CC(=O)O   activation energy 46.4 kcal/mol  ([1,3] hydrogen shift)
  CC#C[NH2+]/C([S-])=N/CC(=O)O   activation energy 53.1 kcal/mol  ([1,3] hydrogen shift)
  CC1=C=NC(=S)NCC1(O)O   activation energy 57.3 kcal/mol

NC(=S)NCO
  C=O.N=C(N)S   activation energy 37.2 kcal/mol  (loss of formaldehyde)
  N/C(S)=N\CO   activation energy 39.3 kcal/mol  ([1,3] hydrogen shift)
  N=C(S)NCO   activation energy 42.7 kcal/mol  ([1,3] hydrogen shift)
  N=C([S-])[NH2+]CO   activation energy 48.1 kcal/mol  ([1,3] hydrogen shift)
  C=O.NC(N)=S   activation energy 51.3 kcal/mol  (loss of formaldehyde)
  C=NC(N)=S.O   activation energy 52.5 kcal/mol  (loss of water)
  NC1(S)NCO1   activation energy 62.7 kcal/mol
  N=C(N)SCO   activation energy 65.2 kcal/mol  ([1,3] shift of a group)